Substituent effects on [R]c1ccc[nH]1 with hydrazoic acid ([3+2] cycloaddition), calculated (electronic energies, gas phase; relative to separate molecules; lowest routes found; machine-learned potential, ±0.8 kcal/mol)

R = 4-pyridyl: [N-]=[N+]=N.c1c[nH]c(-c2ccncc2)c1 → C1=C(c2ccncc2)N[C@H]2N=NN[C@@H]12

barrier relative to R = H, reaction energy (kcal/mol)
- fluoro  -2.8  -8.7
- 4-aminophenyl  -1.1  -5.9
- 4-pyridyl  -0.3  -4.0
- H  0.0  -4.0
- cyanomethyl  0.1  -5.0
(R = H: 31.1 kcal/mol)